Computed reactions, easiest found (gas phase, electronic energies; reactants and products apart; closed-shell steps only; machine-learned potential)

Reactant: C/N=C(/OC)C1C=N1
Product: C/N=C(\CC#N)OC
Barrier: 40.0 ± 2.1 kcal/mol
Reaction energy: -42.2 ± 0.6 kcal/mol

Reactant: C/N=C(/OC)C1C=N1
Product: [C-]#[N+]C/C(=N\C)OC
Barrier: 42.6 ± 0.6 kcal/mol
Reaction energy: -17.6 ± 0.6 kcal/mol

Reactant: C/N=C(/OC)C1C=N1
Product: C=N[C@@]1(OC)[C@H]2CN21
Barrier: 45.7 ± 0.6 kcal/mol
Reaction energy: 16.4 ± 0.6 kcal/mol

Reactant: C/N=C(/OC)C1C=N1
Product: CN(C)C(=O)C1C=N1
Barrier: 54.7 ± 0.6 kcal/mol
Reaction energy: -17.8 ± 0.6 kcal/mol

Reactant: C/N=C(/OC)C1C=N1
Product: C=N[C@@]1(OC)[C@@H]2N[C@@H]21
Barrier: 55.1 ± 0.6 kcal/mol
Reaction energy: 29.0 ± 0.6 kcal/mol

Reactant: C/N=C(/OC)C1C=N1
Product: C=N/C(=C/C=N)OC
Barrier: 57.5 ± 0.6 kcal/mol
Reaction energy: -17.6 ± 0.6 kcal/mol


Reactant: CNOC1CCC(O)(O)C1
Product: CNOC1CCC(=O)C1.O
Barrier: 47.4 ± 0.7 kcal/mol
Reaction energy: 5.8 ± 0.7 kcal/mol

Reactant: CNOC1CCC(O)(O)C1
Product: C=N.OC1CCC(O)(O)C1
Barrier: 59.7 ± 0.7 kcal/mol
Reaction energy: -12.2 ± 0.7 kcal/mol

Reactant: CNOC1CCC(O)(O)C1
Product: CNOC1CC=C(O)C1.O
Barrier: 67.2 ± 0.7 kcal/mol
Reaction energy: 19.3 ± 0.7 kcal/mol

Reactant: CNOC1CCC(O)(O)C1
Product: CCC(CC(=O)O)ONC
Barrier: 75.0 ± 0.7 kcal/mol
Reaction energy: -10.1 ± 0.7 kcal/mol

Reactant: CNOC1CCC(O)(O)C1
Product: CNOC(C)CCC(=O)O
Barrier: 77.7 ± 0.7 kcal/mol
Reaction energy: -9.6 ± 0.7 kcal/mol


Reactant: C=CCN/C=C/SC
Product: C=CCC(C=N)SC
Barrier: 34.9 ± 0.6 kcal/mol
Reaction energy: -8.5 ± 0.6 kcal/mol

Reactant: C=CCN/C=C/SC
Product: C=CC.CSC=C=N
Barrier: 62.1 ± 0.6 kcal/mol
Reaction energy: 21.5 ± 0.6 kcal/mol

Reactant: C=CCN/C=C/SC
Product: C=C=C.CSCC=N
Barrier: 68.5 ± 0.6 kcal/mol
Reaction energy: 26.9 ± 0.6 kcal/mol

Reactant: C=CCN/C=C/SC
Product: CSC1=CNCC1C
Barrier: 88.0 ± 0.6 kcal/mol
Reaction energy: -20.2 ± 0.6 kcal/mol


Reactant: BCCC=O.C1#[PH]CC=C1
Product: BC[C@@H](C=O)[C@H]1C=CCP1
Barrier: 4.6 ± 0.7 kcal/mol
Reaction energy: -75.6 ± 0.7 kcal/mol


Reactant: C=C(C)CON(C)C=S
Product: C/N=C/S.C=C(C)C=O
Barrier: 36.3 ± 0.6 kcal/mol
Reaction energy: -22.0 ± 0.6 kcal/mol

Reactant: C=C(C)CON(C)C=S
Product: C/N=C\S.C=C(C)C=O
Barrier: 41.1 ± 0.6 kcal/mol
Reaction energy: -22.2 ± 0.6 kcal/mol

Reactant: C=C(C)CON(C)C=S
Product: CC1CON(C)C(=S)C1
Barrier: 56.5 ± 0.7 kcal/mol
Reaction energy: -22.0 ± 0.6 kcal/mol

Reactant: C=C(C)CON(C)C=S
Product: C=C(C)CO.CN=C=S
Barrier: 70.5 ± 2.1 kcal/mol
Reaction energy: -29.0 ± 0.6 kcal/mol

Reactant: C=C(C)CON(C)C=S
Product: C=C(C)C=O.CNC=S
Barrier: 80.6 ± 0.6 kcal/mol
Reaction energy: -33.8 ± 0.6 kcal/mol


Reactant: COC(=O)N(O)C(C)N
Product: C=CN.CO/C(O)=N/O
Barrier: 50.4 ± 0.6 kcal/mol
Reaction energy: 33.2 ± 0.6 kcal/mol

Reactant: COC(=O)N(O)C(C)N
Product: CC(N)N1OC1=O.CO
Barrier: 64.7 ± 0.6 kcal/mol
Reaction energy: 41.4 ± 0.6 kcal/mol

Reactant: COC(=O)N(O)C(C)N
Product: CO[C@@]1(O)N[C@H](C)N1O
Barrier: 69.0 ± 0.7 kcal/mol
Reaction energy: 30.6 ± 0.7 kcal/mol

Reactant: COC(=O)N(O)C(C)N
Product: COC(=O)/N=C(\C)N.O
Barrier: 72.5 ± 2.1 kcal/mol
Reaction energy: -34.5 ± 0.6 kcal/mol

Reactant: COC(=O)N(O)C(C)N
Product: C=O.CC(N)N(O)[C]O
Barrier: 95.6 ± 0.6 kcal/mol
Reaction energy: 59.7 ± 0.6 kcal/mol


Reactant: C=C/C=C(\F)CS
Product: C/C=C\C1(F)CS1
Barrier: 50.6 ± 0.5 kcal/mol
Reaction energy: 2.7 ± 0.5 kcal/mol

Reactant: C=C/C=C(\F)CS
Product: C=CCC1(F)CS1
Barrier: 58.6 ± 0.5 kcal/mol
Reaction energy: 2.2 ± 0.5 kcal/mol

Reactant: C=C/C=C(\F)CS
Product: C/C=C/C1(F)CS1
Barrier: 59.5 ± 0.5 kcal/mol
Reaction energy: -0.1 ± 0.5 kcal/mol

Reactant: C=C/C=C(\F)CS
Product: C=C(F)/C=C\CS
Barrier: 61.4 ± 2.1 kcal/mol
Reaction energy: 1.7 ± 0.5 kcal/mol


Reactant: C=CC(C=C)N/C=C\Br
Product: C=C/C=C/CC(Br)C=N
Barrier: 38.7 ± 0.6 kcal/mol
Reaction energy: -12.4 ± 0.6 kcal/mol

Reactant: C=CC(C=C)N/C=C\Br
Product: C=C/C=C\CC(Br)C=N
Barrier: 40.3 ± 0.7 kcal/mol
Reaction energy: -11.7 ± 0.6 kcal/mol

Reactant: C=CC(C=C)N/C=C\Br
Product: C=C[C@@H]1[C@H](C)N1/C=C\Br
Barrier: 72.1 ± 2.1 kcal/mol
Reaction energy: 11.0 ± 0.6 kcal/mol